Computed activation energies (electronic energies, gas phase; machine-learned potential, ±0.6 kcal/mol)

reaction, barrier (kcal/mol)
CN1SCOC1(C)Cl -> C=C1OCSN1C.Cl | 22.0
CN1SCOC1(C)Cl -> CN1SCOC1CCl | 64.3
CN1SCOC1(C)Cl -> CNC(C)(Cl)OC=S | 70.0
CN1SCOC1(C)Cl -> C=C(Cl)OCSNC | 70.8